Ring opening, calculated reaction energy (gas phase, electronic energies; machine-learned potential, ±0.6 kcal/mol)

(reaction energy; kcal/mol)
O=C(F)N1ON1Cl → O=C(F)/N=[N+](\[O-])Cl: -42.9
CC1=C(O)SC1(C)O → C/C(O)=C(/C)C(O)=S: -16.0
CC1(Cl)C=C1N → C/C(Cl)=C\[C]N: 3.7
C[C@H]1C(N)=C(Cl)[C@@H]1S → C/C=C(N)/C(Cl)=C/S: -4.8
CC1C=CN1C=O → C/C=C\C=N/C=O: -8.8
CC1=C[C@H]([C@@H](F)CO)C1 → C=C(C)/C=C\C(F)CO: -5.6
CCC1([SiH3])ON=C1C → CC/C([SiH3])=C(\C)N=O: 2.0
CC1=C(C#N)OC12CC2 → CC(C(=O)C#N)=C1CC1: -18.0
CP1C=CC1F → C/P=C/C=C/F: -1.0
C=CC1=N[C@H](O[C@@H](C)N=C)N1 → C=CC(=N)/N=C/OC(C)N=C: -17.4